[R]CN=C=N with hydroxyborane (addition): computed barriers for 7 substituents R (gas phase, no zero-point energy; relative to separate molecules; lowest routes found; ±0.6 kcal/mol)

R = amino: BO.N=C=NCN → BO/C(N)=N\CN

R,barrier / kcal/mol,reaction energy / kcal/mol
aminomethyl,28.0,-16.9
amino,32.5,-16.2
2-hydroxyethyl,32.8,-15.2
cyclopropyl,33.4,-15.9
silyl,33.7,-17.7
4-pyridyl,33.9,-17.7
chloro,36.3,-19.1